Calculated relative energies of isomers, kcal/mol (gas phase, no zero-point energy; best shapes found; ±0.6 kcal/mol)

| isomer | energy |
|---|---|
| NSC1=CCC(=O)O1 | 0.0 |
| NSc1ccc(O)o1 | 10.4 |
| NSC(=O)CC=C=O | 10.5 |
| NSC(=O)/C=C\C=O | 11.0 |
| N=[S+][C-]1CCC(=O)O1 | 21.8 |

---

| isomer | energy |
|---|---|
| C=C1CNCC(=N)C1O | 0.0 |
| C[C@]12CN1CC(=N)[C@H]2O | 10.1 |
| C=C(N)C(O)C(=C)C=N | 10.1 |
| C=CCNCC(=N)C=O | 14.7 |
| C=C(C=O)CNC[C]N | 45.6 |

---

| isomer | energy |
|---|---|
| O=C1C=CC(O)ON1 | 0.0 |
| NOC(O)C=C=C=O | 45.6 |
| NOC1C=C=C(O)O1 | 65.7 |

---

| isomer | energy |
|---|---|
| C/C=C(\C)C(=N)C(C)N | 0.0 |
| CC[C@]1(C)N[C@H](C)C1=N | 7.8 |
| CC[C@]1(C)N=C1[C@@H](C)N | 20.6 |